Isomers by computed energy, kcal/mol (electronic energies, gas phase; best shapes found; from a machine-learned potential, ±0.6 kcal/mol)

isomer,energy
C#C[Si@@](C)(Br)[C@@H](C)S,0.0
C[Si]1(C)C=CSC1Br,0.2
C#C[Si@@](C)(Br)[C@H](C)S,0.2
C#C[Si](C)(C)C(S)Br,26.1
C#C[Si](C)(C)[CH-][SH+]Br,50.6